Calculated reactions (electronic energies, gas phase; products apart; machine-learned potential, ±0.6 kcal/mol)

C[C@@H]1CSN[C@@H:1]([PH2:2])[O:3]1>>CC(CSN[CH:1]=[PH:2])[OH:3]
broken C1–O3, P2–H4; formed O3–H4
reaction energy 4.8 kcal/mol; Ea = 51.1 kcal/mol

C[C@@H]1CS[NH:1][C@@H:2]([PH2:3])O1>>CC1CS[N:1]=[CH:2]O1.[PH3:3]
broken N1–H4, C2–P3; formed P3–H4
reaction energy 8.3 kcal/mol; Ea = 55.1 kcal/mol

C[C@@H]1CS[NH:1][C@@H:2](P)[O:3]1>>CC(CS/[N:1]=[CH:2]/P)[OH:3]
broken N1–H4, C2–O3; formed O3–H4
reaction energy 4.3 kcal/mol; Ea = 59.7 kcal/mol

C[C@@H]1CS[NH:1][C@@H:2](P)[O:3]1>>CC(CS/[N:1]=[CH:2]\P)[OH:3]
broken N1–H4, C2–O3; formed O3–H4
reaction energy 2.6 kcal/mol; Ea = 61.0 kcal/mol